Lowest calculated barriers found (gas phase, no zero-point energy; relative to separate molecules)

reaction, barrier, reaction energy (kcal/mol)
C1=CCC=C1.NC1CN1 -> N[C@@]1([C@@H]2C=CCC2)CN1 | 52.1 ± 0.6 | -23.1 ± 0.6
C1=CCC=C1.NC1CN1 -> N[C@@]1([C@H]2C=CCC2)CN1 | 55.2 ± 0.7 | -22.8 ± 0.6
C1=CCC=C1.NC1CN1 -> N[C@@H]1C[C@H]2C=C[C@H](C2)N1 | 61.1 ± 2.1 | -41.9 ± 0.6